Calculated reactions, lowest barriers found (gas phase, electronic energies; reactants and products apart; from a machine-learned potential)

Reactant: CC(C=O)NN.OC1COCO1
Product: C[C@@H](NN)[C@@H](O)O[C@@H]1COCO1
Barrier: 38 ± 1 kcal/mol
Reaction energy: -13 ± 1 kcal/mol

Reactant: CC(C=O)NN.OC1COCO1
Product: CCNN.O=COC1COCO1
Barrier: 76 ± 1 kcal/mol
Reaction energy: -5 ± 1 kcal/mol

Reactant: C=C(C=N)ONC
Product: C=N.CC(=O)C=N
Barrier: 31 ± 1 kcal/mol
Reaction energy: -27 ± 1 kcal/mol

Reactant: C=C(C=N)ONC
Product: C=C(O)C=N.C=N
Barrier: 69 ± 1 kcal/mol
Reaction energy: -24 ± 1 kcal/mol

Reactant: C[C@@H]1[C@H]2C=C(N)[C@@H]1C2
Product: C[C@@H]1[C@H]2CC=C[C@@]12N
Barrier: 34 ± 2 kcal/mol
Reaction energy: -16 ± 1 kcal/mol

Reactant: C[C@@H]1[C@H]2C=C(N)[C@@H]1C2
Product: C[C@@H]1C=C[C@]2(N)C[C@H]12
Barrier: 36 ± 1 kcal/mol
Reaction energy: -15 ± 1 kcal/mol

Reactant: C[C@@H]1[C@H]2C=C(N)[C@@H]1C2
Product: C[C@H]1CC[C@@H]1C=C=N
Barrier: 95 ± 1 kcal/mol
Reaction energy: 1 ± 1 kcal/mol